Easiest reactions found, calculated (gas phase, no zero-point energy; reactants and products apart; closed-shell steps only)

Start: CO/C(C)=C\[SiH](C)C

| product | barrier (kcal/mol) | reaction energy (kcal/mol) |
|---|---|---|
| C.CC(=O)C=[Si](C)C | 69.6 ± 0.6 | 9.6 ± 0.6 |
| C=C=C[SiH](C)C.CO | 78.5 ± 0.6 | 30.2 ± 0.6 |

* * *

Start: C/C=C/C1C=C1.CO/C(F)=C/O

| product | barrier (kcal/mol) | reaction energy (kcal/mol) |
|---|---|---|
| CC[C@@H](C1C=C1)[C@](F)(C=O)OC | 26.0 ± 0.8 | -35.4 ± 0.8 |
| C/C=C/[C@@H]1C[C@H]1O/C=C(\F)OC | 46.3 ± 0.8 | -38.5 ± 0.8 |

* * *

Start: CP(C)CCBr

| product | barrier (kcal/mol) | reaction energy (kcal/mol) |
|---|---|---|
| Br.C=CP(C)C | 56.4 ± 0.5 | 20.8 ± 0.5 |
| CC(Br)P(C)C | 69.0 ± 0.4 | -2.7 ± 0.4 |
| Br.CP1CCC1 | 82.5 ± 0.4 | 20.7 ± 0.4 |

* * *

Start: OCC1(S)C=C1CF

| product | barrier (kcal/mol) | reaction energy (kcal/mol) |
|---|---|---|
| OCC(=S)/C=C/CF | 39.9 ± 0.6 | -35.8 ± 0.6 |
| C=O.FCC1=C(S)C1 | 45.7 ± 0.6 | 20.5 ± 0.6 |
| C=O.FCC1C=C1S | 46.9 ± 0.6 | 19.7 ± 0.6 |
| OCC(=S)/C=C\CF | 58.6 ± 0.6 | -32.3 ± 0.6 |
| FC[C@@H]1[C@H]2OC[C@@]12S | 59.7 ± 2.1 | -7.1 ± 0.6 |
| CO.FCC1=CC1=S | 83.6 ± 0.6 | 15.0 ± 0.6 |

* * *

Start: C#C/C(F)=C/C.COC1=CC1C

| product | barrier (kcal/mol) | reaction energy (kcal/mol) |
|---|---|---|
| CO[C@]12[C@H](C)C(F)=C=C[C@H]1[C@@H]2C | 19.3 ± 0.8 | -47.0 ± 0.8 |
| CO[C@@]12C=C=C(F)[C@H](C)[C@@H]1[C@H]2C | 23.1 ± 0.8 | -46.6 ± 0.8 |

* * *

Start: C#N.CC(=O)OCCBr

| product | barrier (kcal/mol) | reaction energy (kcal/mol) |
|---|---|---|
| C=C(OC=N)OCCBr | 48.6 ± 0.6 | 23.1 ± 0.6 |

* * *

Start: CC(=O)C(Br)CS

| product | barrier (kcal/mol) | reaction energy (kcal/mol) |
|---|---|---|
| C[C@@]1(O)SC[C@@H]1Br | 39.5 ± 0.5 | 8.3 ± 0.5 |
| C/C(O)=C\Br.C=S | 47.7 ± 0.5 | 41.5 ± 0.5 |
| C[C@@]1(O)SC[C@H]1Br | 48.9 ± 0.5 | 6.2 ± 0.5 |
| C/C(O)=C(\Br)CS | 54.3 ± 0.5 | 12.0 ± 0.5 |
| C/C([O-])=C(\Br)C[SH2+] | 65.9 ± 0.5 | 57.6 ± 0.5 |
| C=C(O)C(Br)CS | 73.0 ± 0.5 | 13.1 ± 0.5 |
| C=S.CC(=O)CBr | 87.4 ± 0.5 | 30.6 ± 0.5 |

* * *

Start: C=[O+][O-].CC(Br)C1CC1

| product | barrier (kcal/mol) | reaction energy (kcal/mol) |
|---|---|---|
| C=O.CC([Br+][O-])C1CC1 | 17.9 ± 0.7 | -13.3 ± 0.7 |
| CC(Br)C1(COO)CC1 | 19.7 ± 0.6 | -52.9 ± 0.6 |
| C=O.C[C@@H](Br)[C@H]1C[C@H]1O | 22.7 ± 0.6 | -87.8 ± 0.6 |
| C=O.C[C@@H](Br)[C@H]1CCO1 | 23.4 ± 0.6 | -87.0 ± 0.6 |
| C=O.CC(Br)C1COC1 | 27.7 ± 0.6 | -84.4 ± 0.6 |
| CC(Br)(COO)C1CC1 | 30.3 ± 0.6 | -51.4 ± 0.6 |
| C[C@@H](Br)[C@H]1CCCOO1 | 33.0 ± 0.6 | -73.5 ± 0.6 |

* * *

Start: C#[N+][O-].N#Cc1ccc(CCBr)cc1

| product | barrier (kcal/mol) | reaction energy (kcal/mol) |
|---|---|---|
| BrCCc1ccc(-c2ncno2)cc1 | 14.7 ± 1.0 | -55.1 ± 1.0 |

* * *

Start: COCC(C)Br

| product | barrier (kcal/mol) | reaction energy (kcal/mol) |
|---|---|---|
| Br.C/C=C\OC | 54.7 ± 0.4 | 19.8 ± 0.5 |
| COC(C)CBr | 55.0 ± 0.5 | 0.2 ± 0.4 |
| Br.C/C=C/OC | 55.4 ± 0.5 | 18.5 ± 0.5 |
| Br.C=CCOC | 56.9 ± 0.4 | 24.6 ± 0.5 |
| COCCCBr | 70.8 ± 0.4 | 1.2 ± 0.4 |
| C=C(C)Br.CO | 73.6 ± 0.4 | 17.2 ± 0.4 |
| C.CC(Br)C=O | 89.7 ± 2.1 | 0.6 ± 0.4 |
| C=O.CC(C)Br | 91.1 ± 2.1 | 8.3 ± 0.4 |
| CCC(Br)OC | 113.9 ± 0.5 | -3.6 ± 0.4 |

* * *

Start: CC1=C(O)C1C(F)=C=S

| product | barrier (kcal/mol) | reaction energy (kcal/mol) |
|---|---|---|
| C[C@@]12C(=[OH+])[C@@H]1C(F)=C2[S-] | 22.7 ± 0.6 | 8.9 ± 0.6 |
| CC1=CC1(O)SC#CF | 38.5 ± 0.6 | 21.4 ± 0.6 |
| C=C1C(=[OH+])C1/C(F)=C/[S-] | 42.6 ± 2.1 | 19.5 ± 2.1 |
| CC(=C=O)CC(F)=C=S | 58.6 ± 0.7 | -35.6 ± 0.6 |

* * *

Start: CC(Br)C(F)F.[SiH4]

| product | barrier (kcal/mol) | reaction energy (kcal/mol) |
|---|---|---|
| CC(Br)CF.F[SiH3] | 70.9 ± 0.5 | -42.8 ± 0.5 |
| FC(F)C(Br)C[SiH3].[H][H] | 83.5 ± 0.5 | 7.1 ± 0.5 |